Easiest reactions found, calculated (gas phase, no zero-point energy; products apart)

Reactions of CC(C)C(C)C=C=C=S

| product | barrier (kJ/mol) | reaction energy (kJ/mol) |
|---|---|---|
| C/C=C\C=C=S.C=CC | 218 ± 3 | 57 ± 3 |
| C#CC=S.C=CC(C)C | 268 ± 3 | 131 ± 3 |
| C[C@H]1C=C(C=S)C[C@@H]1C | 294 ± 3 | -138 ± 3 |
| C[C@H]1[C@H](C)C[C@H]1C=C=S | 338 ± 3 | -19 ± 3 |

Reactions of C=CC(OC/C=C/Br)C(=O)OC

| product | barrier (kJ/mol) | reaction energy (kJ/mol) |
|---|---|---|
| COC(=O)C1=CCC(Br)CCO1 | 180 ± 4 | -119 ± 4 |
| C/C=C/C(=O)OC.O=C/C=C/Br | 183 ± 4 | -20 ± 4 |
| C=C/C(OC/C=C/Br)=C(\O)OC | 312 ± 4 | 95 ± 4 |

Reactions of CCC1(C(C)=C=NC)CCS1

| product | barrier (kJ/mol) | reaction energy (kJ/mol) |
|---|---|---|
| CC/C(CC=S)=C(C)/C=N/C | 164 ± 3 | -29 ± 3 |
| C/C=C(/CCS)C(C)=C=NC | 184 ± 9 | 8 ± 3 |
| CC/C(CC=S)=C(C)/C=N\C | 192 ± 3 | -6 ± 3 |

Reactions of C=CC(OC/C=C/C)C(=C)C

| product | barrier (kJ/mol) | reaction energy (kJ/mol) |
|---|---|---|
| C=CC1=C(C)CC(C)CCO1 | 197 ± 2 | -108 ± 2 |

Reactions of CN(C)N1CCCCS1

| product | barrier (kJ/mol) | reaction energy (kJ/mol) |
|---|---|---|
| CN(C)/N=C/CCCS | 182 ± 9 | 1 ± 3 |
| C=CCC[NH+]([S-])N(C)C | 252 ± 3 | 112 ± 3 |
| C=CCC/[SH]=N\N(C)C | 307 ± 3 | 212 ± 3 |

Reactions of CCC(C)(O)N=S

| product | barrier (kJ/mol) | reaction energy (kJ/mol) |
|---|---|---|
| C/C(O)=N\S.C=C | 142 ± 9 | 16 ± 9 |
| CC/C(C)=N/SO | 229 ± 9 | -39 ± 9 |
| CCC(C)=O.N=S | 319 ± 9 | 67 ± 9 |
| C.CCC(=O)N=S | 381 ± 9 | 45 ± 9 |

Reactions of C=CC(OC/C=C/C#CC)SC

| product | barrier (kJ/mol) | reaction energy (kJ/mol) |
|---|---|---|
| C=S.CC#C/C=C/CO/C=C\C | 176 ± 4 | 102 ± 4 |
| CC#CC1CC=C(SC)OCC1 | 195 ± 4 | -87 ± 4 |

Reactions of CCCSCO

| product | barrier (kJ/mol) | reaction energy (kJ/mol) |
|---|---|---|
| C=O.CCCS | 220 ± 2 | 81 ± 2 |
| C=S.CCCO | 318 ± 2 | 115 ± 2 |
| CCCSC=O.[H][H] | 390 ± 2 | 71 ± 2 |